Calculated reactions, lowest barriers found (electronic energies, gas phase; ±0.7 kcal/mol)

product, barrier, reaction energy (kcal/mol)

# CC(C)=C(N)C1=C(O)OC1
CC(C)/C(N)=C1/COC1=O	20	-30  ([1,5] hydrogen shift)
C=C(C(=O)O)C(N)=C(C)C	25	-35  (ring opening)
CC(C)=C(N)C(=C=O)CO	60	-13